Computed reactions, easiest found (gas phase, no zero-point energy; relative to separate molecules; products in contact; closed-shell steps only)

reaction, barrier, reaction energy (kJ/mol)
CS/C=C(/N)C=O>>CS[C@@H]1C(=N)[C@H]1O,199 ± 2,154 ± 2
CS/C=C(/N)C=O>>CS/C=C1/NC1O,257 ± 2,153 ± 2
CS/C=C(/N)C=O>>CSCC(=N)C=O,284 ± 2,5 ± 2
CS/C=C(/N)C=O>>CC(N)(C=O)C=S,290 ± 9,22 ± 2
CS/C=C(/N)C=O>>CO/C=C(/N)C=S,301 ± 3,71 ± 2
C[C@@]12O[C@@H]1C2=O.C[SiH2]C#N>>CC(=C=O)OC[SiH](C)C#N,112 ± 3,-218 ± 3
C[C@@]12O[C@@H]1C2=O.C[SiH2]C#N>>CC1=C(O)[C@@H]([Si@H](C)C#N)O1,158 ± 3,-222 ± 3
C[C@@]12O[C@@H]1C2=O.C[SiH2]C#N>>C[Si@@H](C#N)[C@@]1([O-])[C@H]2[OH+][C@]21C,168 ± 3,90 ± 3
C[C@@]12O[C@@H]1C2=O.C[SiH2]C#N>>C[SiH]=C=N[C@@]1(O)[C@H]2O[C@]21C,200 ± 3,138 ± 3
C/C=C/C#[N+]C(C)(C)C>>C/C=C/C=[N+]=C(C)CC,304 ± 3,-3 ± 3
C/C=C/C#[N+]C(C)(C)C>>C#CC.C#[N+]C(C)(C)C,358 ± 3,198 ± 3
N#CCCc1ccc(N)cc1>>C=C=NC1C=C(N)C=CC1=C,292 ± 3,256 ± 3
N#CCCc1ccc(N)cc1>>N#CCCC1=CCC(=N)C=C1,340 ± 3,115 ± 3